Addition, calculated (electronic energies, gas phase; relative to separate molecules; closed-shell steps only; from a machine-learned potential, ±3 kJ/mol)

reaction energy in kJ/mol
C/C=C(\O)N=O.CNCNP | C/C=C(\O)[NH+]([O-])PNCNC | -70
C=C(CF)CCl.C=NCC(O)O | OC(O)/C=N/CCC(CF)CCl | -103
C=C=NNSC.OC1=NCC=C1 | CSN/N=C\CC1(O)C=CC=N1 | -98
O=C1CSC1=S.S=C=NCBr | OC1(C(=S)/N=C\Br)CSC1=S | -18
C=C/N=C/N=O.CCSC=O | C=C=N[C@@H](N=O)[C@H](O)SCC | 6
CCOC=S.CN[SiH](C)N | CCO[C@@H](S)[Si@@](C)(N)NC | -66
C#CC1CC1=S.C=C(Cl)CNO | ON/C=C(\Cl)C/C=C/C1CC1=S | -175
C=C1CSP1C.CC#CC1=NOS1 | C=C=C(CC1CSP1C)C1=NOS1 | -111
C#CC=S.CC(=N)C(Cl)Cl | C#CCS/N=C(\C)C(Cl)Cl | -71
FC1C=CNO1.OC1(P)CC1 | F[C@@H]1ONC[C@H]1OC1(P)CC1 | -59
CC=C=C1CS1.CNC(=S)CS | CC/C(SCC(=S)NC)=C1\CS1 | -167
C/N=C/C(=O)F.C=COCCl | CN=C=C(F)OCCOCCl | 116